Isomers, calculated energies in kcal/mol (electronic energies, gas phase; best shapes found; ±0.6 kcal/mol)

C=C1CC([SiH]2OP2Br)=NC1=S  0
C#CC(=S)/N=C(\C)[SiH]1OP1Br  37
C=C1N=C([C]S)C[Si]12OP2Br  40
C=C1N2C(C)=C2S[Si]12OP2Br  41
C=C1C(=S)N1C(=C)[SiH]1OP1Br  47

CSSC1CCCO1  0
C=CCC(O)SSC  10
CSS/C=C\CCO  10
CSC1CCCOS1  12
CSOCCCC=S  32

CCC(C)P(=N)(O)CN  0
CCC(C)P(CN)NO  59
CCC(C)[PH]1(CN)NO1  75

C[C@]1(O)CCO[C@]1(C)Cl  0
CCOC(C)(Cl)C(C)=O  8
CCOC(CCl)C(C)=O  14
C=C(O)C(C)(Cl)OCC  19

C=C1CCS(=O)(=O)C1  0
C#CCCS(C)(=O)=O  28
C=C1CCS(=C)(=O)O1  50
CS1(=O)=C(C=O)CC1  50
C#CCCS(=C)(=O)O  74
C#CCC=S(C)(=O)O  76
C=C=COS(=C)(C)=O  86

C[C@H]1CO[C@@](N)(CO)C1  0
CO[C@]1(N)CO[C@@H](C)C1  14
C=CCC(N)(CO)OC  23

C=C1OCC(C)C(=C(C)C)O1  0
C=CC(OC(=C)OC)=C(C)C  18
C#COCC(C)C(=O)C(C)C  26
C#COC(=C(C)C)C(C)CO  40

N=CC1=CC(Br)([SiH2]O)P1  0
O[Si@H]1CN=C2C[C@]1(Br)P2  20
O[SiH2][C@]1(Br)C[C@]2(C=N2)P1  28

C=C(C)C1N=CCO1  0
C=C(C)/C=N/CC=O  1
C=C(C)/C=N\CC=O  9
CC1(C)C2OC=CN21  18

C=CC(=O)NSC  0
CSN1CCC1=O  3
CSNCC=C=O  21
C=S1=[NH+]CCC=1[O-]  45
CSNCC#CO  52